Computed reactions and barriers (gas phase, no zero-point energy; products apart; closed-shell steps only; from a machine-learned potential)

reactant: BCC[C@@H](SC)[C@H:1](CC)[O:2][CH3:3]
product: BCCC(SC)[CH2:1]CC.[O:2]=[CH2:3]
bonds: broken C1–O2, C3–H4; formed C1–H4
reaction energy: 42 ± 3 kJ/mol
barrier: 364 ± 9 kJ/mol

reactant: BOC#C[C:1]1(C=N)C=C[NH:2]1
product: BOC#C/[C:1](C=N)=C/C=[NH:2]
bonds: broken C1–N2
reaction energy: -103 ± 3 kJ/mol
barrier: 116 ± 3 kJ/mol

reactant: BOC#C[C:1]1(C=N)C=C[NH:2]1
product: BOC#C/[C:1](C=N)=C\C=[NH:2]
bonds: broken C1–N2
reaction energy: -109 ± 3 kJ/mol
barrier: 119 ± 3 kJ/mol

reactant: BO[C:1]#C[C:2]1([CH:3]=[NH:4])C=CN1
product: BO[CH:1]=C=[C:2]1C=CN1.[CH:3]#[N:4]
bonds: broken C2–C3, N4–H5; formed C1–H5
reaction energy: 2 ± 3 kJ/mol
barrier: 152 ± 3 kJ/mol

reactant: BOC#C[C:1]1([CH:2]=[NH:3])C=[CH:4]N1
product: BOC#C[C:1]1=C[CH2:4]N1.[CH:2]#[N:3]
bonds: broken C1–C2, N3–H5; formed C4–H5
reaction energy: 26 ± 3 kJ/mol
barrier: 220 ± 3 kJ/mol

reactant: BOC#CC1([CH:1]=[NH:2])[CH:3]=C[NH:4]1
product: BOC#C[C@@]12[C@H:1]([NH2:2])[C@@H:3]1C=[N:4]2
bonds: broken N4–H5; formed C1–C3, N2–H5
reaction energy: 56 ± 3 kJ/mol
barrier: 257 ± 3 kJ/mol

reactant: C[C:3]1([O:2][CH3:1])C=[C:4](Cl)CC1
product: C[C:3]1=C[CH:4](Cl)CC1.[CH2:1]=[O:2]
bonds: broken C1–H5, O2–C3; formed C4–H5
reaction energy: 40 ± 3 kJ/mol
barrier: 203 ± 3 kJ/mol

reactant: C[O:1][C:2]1(C)C=C(Cl)[CH2:3]C1
product: C[C:2]1=CC(Cl)=[CH:3]C1.C[OH:1]
bonds: broken O1–C2, C3–H4; formed O1–H4
reaction energy: 59 ± 3 kJ/mol
barrier: 245 ± 3 kJ/mol

reactant: CO[C:1]1([CH3:2])C=C(Cl)[CH2:3]C1
product: CO[C:1]1=CC(Cl)=[CH:3]C1.[CH4:2]
bonds: broken C1–C2, C3–H4; formed C2–H4
reaction energy: 66 ± 3 kJ/mol
barrier: 312 ± 3 kJ/mol

reactant: CO[C:1]1([CH3:2])CCC(Cl)=[CH:3]1
product: CO[C:1](CCC(Cl)=[CH2:3])=[CH2:2]
bonds: broken C1–C3, C2–H4; formed C3–H4
reaction energy: 63 ± 3 kJ/mol
barrier: 398 ± 3 kJ/mol

reactant: BCB(C)[CH:1]([CH3:2])[O:3]CCl
product: BCB(C)[CH:1]=[CH2:2].ClC[OH:3]
bonds: broken C1–O3, C2–H4; formed O3–H4
reaction energy: 62 ± 3 kJ/mol
barrier: 282 ± 3 kJ/mol